Calculated reactions, lowest barriers found (electronic energies, gas phase; products apart; closed-shell steps only; from a machine-learned potential, ±3 kJ/mol)

C#C/N=C1\CC(S)ON=C1C
1. C#C/N=C(CC=S)/C(C)=N\O; barrier 178 kJ/mol, reaction energy 56 kJ/mol
2. C#CN[C@]12C[C@H](ON=C1C)S2; barrier 190 kJ/mol, reaction energy 38 kJ/mol
3. C#C/N=C(\CC=S)C(C)N=O; barrier 213 kJ/mol, reaction energy 128 kJ/mol
4. C=C=NC1=CC(S)ON=C1C; barrier 214 kJ/mol, reaction energy -27 kJ/mol  ([1,5] hydrogen shift)
5. C#CN=C=C(C)N=O.C=CS; barrier 308 kJ/mol, reaction energy 267 kJ/mol  (retro-[4+2] cycloaddition)
6. C#C/N=C(C)/C(C)=N\OC=S; barrier 342 kJ/mol, reaction energy 40 kJ/mol